Addition, calculated barrier and reaction energy (gas phase, no zero-point energy; relative to separate molecules; closed-shell steps only; machine-learned potential)

(barrier, reaction energy; kcal/mol)
- CC(=O)/C=C/Oc1ccccc1.Cl → C/C(O)=C/C(Cl)Oc1ccccc1: 1.0 ± 0.9, -6.9 ± 0.9
- C=CC(=O)CC1CC1.CBC → CB(C)CCC(=O)CC1CC1: 3.5 ± 0.8, -36.0 ± 0.8
- C=CC(C)=O.O=[N+]([O-])O → C/C(O)=C/CO[N+](=O)[O-]: 10.8 ± 0.6, -8.5 ± 0.6
- BO.CC(=O)/C=C\C=O → CC(=O)CC(BO)C=O: 17.6 ± 0.6, -33.4 ± 0.6
- C=CO.CC(=O)/C=C/C(C)C → CC(C)/C=C/C(C)(O)CC=O: 18.3 ± 0.4, -17.2 ± 0.4
- C=P.CC(=O)/C=C\CF → C=C(/C=C\CF)OPC: 25.8 ± 0.7, -22.7 ± 0.6
- C=CC(=O)CC=O.O=CO → O=CCC(=O)CCOC=O: 29.2 ± 0.4, -14.0 ± 0.4
- C=CC(=O)CO.O → OC/C=C(\O)CO: 30.7 ± 0.3, -1.1 ± 0.3
- C=CC(=O)CBr.C=CO → C=C/C(=C\Br)OC(C)O: 35.2 ± 0.6, -12.4 ± 0.6
- C=CC(=C)OC.CC(=O)/C=C/[SiH3] → CO/C(C)=C/C[SiH2]/C=C/C(C)=O: 36.0 ± 0.8, -30.4 ± 0.8
- C=CC(=O)CC1CC1.P → O=C(CCP)CC1CC1: 37.6 ± 0.6, -24.9 ± 0.6
- CC(=O)/C=C/CF.CS → CSC(CF)CC(C)=O: 37.6 ± 0.6, -23.3 ± 0.6
- BO.C#CCC(=O)C=C → BOC(O)(C=C)CC#C: 37.8 ± 0.6, -5.2 ± 0.6
- C=C1SCSS1.O[C@H]1C[C@@]1(S)Br → C[C@]1(O[C@H]2C[C@@]2(S)Br)SCSS1: 42.4 ± 0.9, -18.8 ± 0.8
- CC(=O)/C=C/[SiH3].NO → CC(=O)CC([SiH3])NO: 43.5 ± 0.6, -17.1 ± 0.6
- CC(=O)/C=C/CCO.CC(=O)O → CC(=O)C(/C=C/CO)C(C)(O)O: 45.3 ± 0.5, +0.7 ± 0.5
- C=CC(=O)CC(F)F.NO → CC(NO)C(=O)CC(F)F: 46.9 ± 0.7, -22.0 ± 0.7
- C#C/C=C/C(C)=O.C#N → C=C=CC(C#N)C(C)=O: 49.2 ± 0.7, -23.5 ± 0.6
- CS/C=C/C(C)=O.O=CO → CSC=C=C(C)OC(O)O: 50.5 ± 0.7, +27.5 ± 0.7
- C=CC(=O)Cc1ccccc1.C=P → C=CC(=O)CC1(P=C)C=CC=CC1: 51.5 ± 1.0, +9.2 ± 0.9
- C=CC(=O)CN(C)C.CN → CN(C)C/C(O)=C/CCN: 51.5 ± 0.7, -18.6 ± 0.7
- C=CC(=O)CN.CO → CC(CO)C(=O)CN: 52.0 ± 2.1, -28.4 ± 0.6
- C=CC(=O)CC1CO1.CCO → CCO[C@H](C)C(=O)C[C@H]1CO1: 53.5 ± 0.4, -16.6 ± 0.4
- CC(=O)/C=C\CCl.Oc1ccccc1 → C/C(O)=C\C(CCl)c1ccccc1O: 78.6 ± 1.0, -15.2 ± 1.0
- C=CC(=O)CCC#N.CCO → C[C@@H](C(=O)CCC#N)[C@H](C)O: 86.1 ± 0.9, -27.6 ± 0.8